[1,3] hydrogen shift: 6 computed examples (gas phase, no zero-point energy; closed-shell steps only; from a machine-learned potential, ±0.6 kcal/mol)

(barrier; kcal/mol)
C=C/C=N\C(S)C(Cl)=C=O | C=C/C=[NH+]\C([S-])C(Cl)=C=O | 31.7
COCC(C)(C)/C=C/S | COCC(C)(C)CC=S | 59.1
C=C1NCSCC1=O | CC1=NCSCC1=O | 59.2
S/C=C/C1=CNOC1 | S=CCC1=CNOC1 | 59.7
O=C(O)CC1=NCCO1 | O=C(O)/C=C1\NCCO1 | 63.9
CC=C=C/C(C=O)=C\O | C=C/C=C\C(C=O)=C/O | 71.3